Computed activation energies (electronic energies, gas phase; closed-shell steps only; machine-learned potential)

CCC=[C:1]=C(C(C)C)[OH:2] → CC/C=[CH:1]\C(C(C)C)=[O:2] ([1,3] hydrogen shift): broken O2–H3; formed C1–H3; activation energy 47.3 ± 0.4 kcal/mol

CC(C)[C:4](O)=C=[CH:3][CH2:2][CH3:1] → CC(C)[CH:4](O)C#[CH:3].[CH2:1]=[CH2:2] (loss of ethylene): broken C1–H5, C2–C3; formed C4–H5; activation energy 63.5 ± 0.4 kcal/mol

CC[CH:1]=C=[C:2](O)[CH:3](C)[CH3:4] → CC[CH2:1]C#[C:2]O.C[CH:3]=[CH2:4] (loss of propene): broken C2–C3, C4–H5; formed C1–H5; activation energy 66.3 ± 0.4 kcal/mol

CC(C)[C:2](=C=C[CH2:1]C)[OH:3] → CC(C)[C:2]#C/C=[CH:1]/C.[OH2:3] (loss of water): broken C1–H4, C2–O3; formed O3–H4; activation energy 73.6 ± 0.4 kcal/mol

CC[C@@H]1N[C@]1(C)/[C:1](Cl)=C(/F)[OH:2] → CC[C@@H]1N[C@]1(C)[C@H:1](Cl)C(F)=[O:2] (rearrangement): broken O2–H3; formed C1–H3; activation energy 35.5 ± 0.8 kcal/mol

CC[C@@H]1N[C@]1(C)/C(Cl)=[C:1](\[OH:2])[F:3] → CC[C@@H]1N[C@]1(C)C(Cl)=[C:1]=[O:2].[FH:3] (loss of hydrogen fluoride): broken C1–F3, O2–H4; formed F3–H4; activation energy 61.4 ± 0.8 kcal/mol

CC[C@@H:1]1N[C@:2]1(C)/C(Cl)=C(/F)[OH:3] → CC[CH2:1]N/[C:2](C)=C(/Cl)C(F)=[O:3] (rearrangement): broken C1–C2, O3–H4; formed C1–H4; activation energy 67.2 ± 0.8 kcal/mol

CC[C@@H]1N[C@@:1]1(/C(Cl)=C(/F)[OH:3])[CH3:2] → CCC1N/[C:1]1=C(/Cl)C(F)=[O:3].[CH4:2] (loss of methane): broken C1–C2, O3–H4; formed C2–H4; activation energy 78.9 ± 0.8 kcal/mol

CN(CN)C1=[CH:1][PH:2]1 → CN(CN)C1=[P:2][CH2:1]1 ([1,3] hydrogen shift): broken P2–H3; formed C1–H3; activation energy 46.6 ± 0.5 kcal/mol

C[N:1](C1=[CH:4]P1)[CH2:2][NH2:3] → C/[N:1]=C1/P[CH2:4]1.[CH2:2]=[NH:3] (fragmentation): broken N1–C2, N3–H5; formed C4–H5; activation energy 51.3 ± 0.5 kcal/mol

C[N:1](C1=CP1)[CH2:2][NH2:3] → C[NH:1]C1=CP1.[CH2:2]=[NH:3] (fragmentation): broken N1–C2, N3–H4; formed N1–H4; activation energy 67.4 ± 0.5 kcal/mol

O=C1CCCC(=[O:1])[NH:2]1 → O=C1CCCC([OH:1])=[N:2]1 ([1,3] hydrogen shift): broken N2–H3; formed O1–H3; activation energy 47.5 ± 0.6 kcal/mol

O=C1CC[CH2:1]C(=[O:2])N1 → O=C1CC[CH:1]=C([OH:2])N1 ([1,3] hydrogen shift): broken C1–H3; formed O2–H3; activation energy 71.0 ± 0.6 kcal/mol

O=[C:1]1CCCC(=[O:2])[NH:3]1 → O=[C:1]1CCCC(=[NH:3])[O:2]1 ([1,3] shift of a group): broken C1–N3; formed C1–O2; activation energy 75.8 ± 0.6 kcal/mol

O=[C:1]1[CH2:2]CCC(=[O:3])[NH:4]1 → O=[C:1]=[CH:2]CCC([OH:3])=[NH:4] (rearrangement): broken C1–N4, C2–H5; formed O3–H5; activation energy 87.3 ± 0.6 kcal/mol

O=C1CC[CH2:1][C:2](=O)[NH:3]1 → O=C(CC[CH:1]=[C:2]=O)[NH2:3] (rearrangement): broken C1–H4, C2–N3; formed N3–H4; activation energy 87.7 ± 0.6 kcal/mol

O=C1CC[CH2:1][C:2](=O)[NH:3]1 → O=C(CC[CH3:1])[N:3]=[C:2]=O (rearrangement): broken C1–C2, N3–H4; formed C1–H4; activation energy 112.3 ± 0.6 kcal/mol

C/[N:1]=C1/CC[C@H:2]([OH:3])[C@@H:4]1F → C[NH:1]/C(CC[CH:2]=[O:3])=[CH:4]\F (rearrangement): broken C2–C4, O3–H5; formed N1–H5; activation energy 52.4 ± 0.7 kcal/mol

C/N=C1/CC[C@H:1]([OH:2])[C@@H:3]1[F:4] → C/N=C1/CC[C:1](=[O:2])[CH2:3]1.[FH:4] (loss of hydrogen fluoride): broken C1–H5, O2–H6, C3–F4; formed C3–H5, F4–H6; activation energy 63.9 ± 0.6 kcal/mol

O[C@H]1CC/C(=N/[CH3:1])[C@H:2]1[F:3] → OC1CCC(N=[CH2:1])=[CH:2]1.[FH:3] (loss of hydrogen fluoride): broken C1–H4, C2–F3; formed F3–H4; activation energy 68.1 ± 0.7 kcal/mol

C/[N:1]=C1\[C@@H](F)[C@@H](O)C[CH2:2]1 → C[NH:1]C1=[CH:2]C[C@H](O)[C@@H]1F ([1,3] hydrogen shift): broken C2–H3; formed N1–H3; activation energy 77.7 ± 0.6 kcal/mol

C[O:1][C@H:2](OCN)[C@@H:3](C)[SiH3:4] → C/[CH:3]=[CH:2]/OCN.C[O:1][SiH3:4] (fragmentation): broken O1–C2, C3–Si4; formed O1–Si4; activation energy 35.6 ± 0.7 kcal/mol

CO[C@H:1]([O:2]CN)[C@@H:3](C)[SiH3:4] → CO/[CH:1]=[CH:3]\C.NC[O:2][SiH3:4] (fragmentation): broken C1–O2, C3–Si4; formed O2–Si4; activation energy 37.6 ± 0.7 kcal/mol

CO[C@@H]([C@@H](C)[SiH3])[O:1][CH2:2][NH2:3] → CO[C@@H]([C@@H](C)[SiH3])[OH:1].[CH2:2]=[NH:3] (fragmentation): broken O1–C2, N3–H4; formed O1–H4; activation energy 53.8 ± 0.6 kcal/mol

CO[C@H](OC[NH2:1])[C@@H:2](C)[SiH3:3] → COC(OC[NH:1][SiH3:3])[CH2:2]C (rearrangement): broken N1–H4, C2–Si3; formed N1–Si3, C2–H4; activation energy 62.1 ± 0.6 kcal/mol

CC1([NH2:1])CC[C:2](=[C:3]2CC2)OC1 → C[C@@]12CC[C@@:2]([CH:3]3CC3)(OC1)[NH:1]2 (rearrangement): broken N1–H4; formed N1–C2, C3–H4; activation energy 73.6 ± 0.8 kcal/mol

CC1(N)CC[C:1](=[C:2]2C[CH2:3]2)OC1 → C[C@@]1(N)CC[C@:1]2(OC1)[C@@H:2]1C[C@H:3]21 (rearrangement): broken C3–H4; formed C1–C3, C2–H4; activation energy 83.8 ± 0.8 kcal/mol

C[C@H]1O[C@@H](C)C([NH:2]O)=[CH:1][C@H]1C → C[C@H]1O[C@@H](C)/C(=[N:2]\O)[CH2:1][C@H]1C ([1,3] hydrogen shift): broken N2–H3; formed C1–H3; activation energy 61.9 ± 0.8 kcal/mol

C[C@@H]1C=C(NO)[C@H:1](C)[O:2][C@@H:3]1C → CC(/C=C(/NO)[C:1](C)=[O:2])[CH2:3]C (rearrangement): broken C1–H4, O2–C3; formed C3–H4; activation energy 96.8 ± 2.2 kcal/mol